Computed reactions, easiest found (electronic energies, gas phase; products apart; closed-shell steps only)

Reactant: CCC1=CCC(=C=O)C1
Product: CCC1=CC=C(C=O)C1
Barrier: 69 ± 1 kcal/mol
Reaction energy: -11 ± 1 kcal/mol

Reactant: CCC1=CCC(=C=O)C1
Product: CCC1=CCC(C=O)=C1
Barrier: 70 ± 1 kcal/mol
Reaction energy: -10 ± 1 kcal/mol

Reactant: C=C(/C=C(/C)C(C)CC)NN
Product: CCC(C)/C(C)=C\C(C)=N/N
Barrier: 55 ± 1 kcal/mol
Reaction energy: -12 ± 1 kcal/mol

Reactant: C=C(O)C(C)(C)N(C)C
Product: CC(=O)C(C)(C)N(C)C
Barrier: 61 ± 1 kcal/mol
Reaction energy: -8 ± 1 kcal/mol

Reactant: C=C(O)C(C)(C)N(C)C
Product: C.C=C(O)C(=C)N(C)C
Barrier: 87 ± 2 kcal/mol
Reaction energy: +17 ± 1 kcal/mol

Reactant: C=C(O)C(C)(C)N(C)C
Product: C#CC(C)(C)N(C)C.O
Barrier: 88 ± 1 kcal/mol
Reaction energy: +33 ± 1 kcal/mol

Reactant: C=C(O)C(C)(C)N(C)C
Product: C=C=O.CC(C)N(C)C
Barrier: 97 ± 1 kcal/mol
Reaction energy: +20 ± 1 kcal/mol

Reactant: C=C(O)C(C)(C)N(C)C
Product: CN1CC(C)(O)C1(C)C
Barrier: 99 ± 1 kcal/mol
Reaction energy: +1 ± 1 kcal/mol

Reactant: FC1=CNN1
Product: N=CC(=N)F
Barrier: 24 ± 1 kcal/mol
Reaction energy: -51 ± 1 kcal/mol

Reactant: FC1=CNN1
Product: FC1C=[NH+][N-]1
Barrier: 47 ± 1 kcal/mol
Reaction energy: +17 ± 1 kcal/mol

Reactant: FC1=CNN1
Product: FC1=[NH+][N-]C1
Barrier: 47 ± 1 kcal/mol
Reaction energy: +20 ± 1 kcal/mol

Reactant: N[C@@]1(F)C=N[C@@](F)(Br)C1
Product: F.N=C1C=NC(F)(Br)C1
Barrier: 42 ± 1 kcal/mol
Reaction energy: +12 ± 1 kcal/mol

Reactant: N[C@@]1(F)C=N[C@@](F)(Br)C1
Product: F.NC1=CC(F)(Br)N=C1
Barrier: 47 ± 1 kcal/mol
Reaction energy: +15 ± 1 kcal/mol

Reactant: N[C@@]1(F)C=N[C@@](F)(Br)C1
Product: Br.NC1(F)C=NC(F)=C1
Barrier: 51 ± 1 kcal/mol
Reaction energy: +25 ± 1 kcal/mol

Reactant: N[C@@]1(F)C=N[C@@](F)(Br)C1
Product: N[C@]1(F)CC(Br)=N[C@H]1F
Barrier: 65 ± 1 kcal/mol
Reaction energy: -2 ± 1 kcal/mol

Reactant: N[C@@]1(F)C=N[C@@](F)(Br)C1
Product: F.NC1(F)C=NC(Br)=C1
Barrier: 68 ± 1 kcal/mol
Reaction energy: +24 ± 1 kcal/mol

Reactant: N[C@@]1(F)C=N[C@@](F)(Br)C1
Product: F[C@]1(Br)C[C@@]2(F)N[C@H]2N1
Barrier: 77 ± 1 kcal/mol
Reaction energy: +21 ± 1 kcal/mol

Reactant: c1ccc(C2CN=NN2)cc1
Product: CC(=N)c1ccccc1.N#N
Barrier: 40 ± 1 kcal/mol
Reaction energy: -51 ± 1 kcal/mol

Reactant: c1ccc(C2CN=NN2)cc1
Product: C=[N+]=[N-].N=Cc1ccccc1
Barrier: 40 ± 1 kcal/mol
Reaction energy: +23 ± 1 kcal/mol

Reactant: c1ccc(C2CN=NN2)cc1
Product: c1ccc(C2CN=[NH+][N-]2)cc1
Barrier: 64 ± 1 kcal/mol
Reaction energy: +17 ± 1 kcal/mol

Reactant: c1ccc(C2CN=NN2)cc1
Product: c1c[nH]nn1.c1ccccc1
Barrier: 85 ± 2 kcal/mol
Reaction energy: -1 ± 1 kcal/mol

Reactant: c1ccc(C2CN=NN2)cc1
Product: C1=CC[C@@H]2C(=C1)[C@H]1CN2N=N1
Barrier: 103 ± 1 kcal/mol
Reaction energy: +41 ± 1 kcal/mol